Calculated barriers (gas phase, electronic energies; closed-shell steps only)

reactant: CO/C(=C\C#CN)CN
product: CC(=C=[NH2+])/C=C(\[O-])CN
barrier: 2.80 ± 0.03 eV

reactant: CO/C(=C\C#CN)CN
product: CO/C(=C\C=C=N)CN
barrier: 3.10 ± 0.03 eV

reactant: CO/C(=C\C#CN)CN
product: C=N.CO/C=C\C#CN
barrier: 4.64 ± 0.03 eV

reactant: C[C@H]1/C(=C(/O)S)C[C@]1(C)NO
product: C[C@H]1C(=C=S)C[C@]1(C)NO.O
barrier: 1.89 ± 0.03 eV

reactant: C[C@H]1/C(=C(/O)S)C[C@]1(C)NO
product: C.CC1(NO)C=C(C(O)=S)C1
barrier: 2.67 ± 0.03 eV

reactant: C[C@H]1/C(=C(/O)S)C[C@]1(C)NO
product: CC/C(C/C(C)=N/O)=C(/O)S
barrier: 3.56 ± 0.03 eV

reactant: C[C@H]1/C(=C(/O)S)C[C@]1(C)NO
product: C/C(=N/O)C(C)/C(C)=C(/O)S
barrier: 3.63 ± 0.03 eV

reactant: CC1(CF)CC1=C=C=S
product: C=C1C(=C=S)C1(C)CF
barrier: 1.41 ± 0.09 eV

reactant: CC1(CF)CC1=C=C=S
product: C=C(CF)CC#CC=S
barrier: 1.81 ± 0.03 eV

reactant: CC1(CF)CC1=C=C=S
product: C/C(=C\F)CC#CC=S
barrier: 1.97 ± 0.03 eV

reactant: CC1(CF)CC1=C=C=S
product: C=C(CF)CC=C=C=S
barrier: 2.30 ± 0.03 eV

reactant: CC/C(C)=C(\Cl)C=O
product: C=C(CC)/C(Cl)=C\O
barrier: 1.39 ± 0.02 eV

reactant: CC/C(C)=C(\Cl)C=O
product: CCC1(C)OC=C1Cl
barrier: 2.21 ± 0.02 eV

reactant: CC/C(C)=C(\Cl)C=O
product: C/C=C(C)/C(Cl)=C\O
barrier: 2.73 ± 0.03 eV

reactant: CC/C(C)=C(\Cl)C=O
product: C=C(CC)C(Cl)C=O
barrier: 3.40 ± 0.03 eV

reactant: C[C@H]1CN2N[C@]2(N(O)CN)S1
product: CC1C[N-][NH+]=C(N(O)CN)S1
barrier: 1.57 ± 0.03 eV

reactant: C[C@H]1CN2N[C@]2(N(O)CN)S1
product: C[C@H]1C=N[C@@](N)(N(O)CN)S1
barrier: 2.21 ± 0.09 eV

reactant: CC/C(=C/SC)N(C)C
product: C.CCC1=CSCN1C
barrier: 3.11 ± 0.03 eV